Calculated reaction path (gas phase, no zero-point energy; ±2 kJ/mol)

CC1(O)CCNC1 → CC1=CCNC1.O (loss of water)

Start (Å)
C 1.44 0.56 -1.15
C 0.13 0.38 -0.41
O -0.84 1.31 -0.91
C 0.20 0.63 1.10
C -0.65 -0.50 1.73
N -1.37 -1.16 0.63
C -0.44 -1.04 -0.49
H 1.80 1.58 -1.04
H 2.20 -0.12 -0.75
H 1.33 0.34 -2.21
H -0.94 1.17 -1.85
H -0.20 1.62 1.31
H 1.23 0.60 1.45
H 0.00 -1.24 2.20
H -1.35 -0.14 2.48
H -2.18 -0.60 0.41
H 0.36 -1.77 -0.37
H -0.94 -1.23 -1.44

Saddle point (Å), 281 kJ/mol above the start
C 1.54 0.41 -1.20
C 0.45 0.04 -0.27
O -1.01 1.49 -0.73
C 0.30 0.50 1.06
C -0.59 -0.52 1.77
N -1.34 -1.18 0.68
C -0.41 -1.17 -0.45
H 1.89 1.42 -1.02
H 2.38 -0.27 -1.03
H 1.23 0.32 -2.24
H -1.31 2.13 -1.38
H -0.46 1.38 0.52
H 1.12 1.00 1.55
H 0.01 -1.27 2.29
H -1.29 -0.08 2.48
H -2.08 -0.54 0.41
H 0.27 -2.04 -0.36
H -0.91 -1.22 -1.40

Product (Å), 37 kJ/mol from the start
C 1.83 0.32 -1.13
C 0.78 -0.10 -0.16
O -2.02 1.46 -0.65
C 0.56 0.37 1.07
C -0.54 -0.42 1.75
N -1.12 -1.25 0.68
C -0.16 -1.25 -0.43
H 2.44 1.13 -0.74
H 2.48 -0.52 -1.38
H 1.37 0.65 -2.07
H -2.19 2.39 -0.76
H -1.11 1.41 -0.32
H 1.13 1.15 1.56
H -0.12 -1.04 2.54
H -1.31 0.21 2.20
H -1.96 -0.78 0.36
H 0.40 -2.18 -0.46
H -0.68 -1.15 -1.39

Changing bonds at start, saddle and product (Å; atoms numbered as listed): C2-O3 1.43, 2.10, 3.24; C4-H12 1.09, 1.27, 2.41; O3-H12 2.33, 1.37, 0.96